Partners for C[Si](C)(C)CO: lowest computed barriers found (gas phase, no zero-point energy; reactants and products apart; closed-shell steps only)

| partner | products | barrier (kcal/mol) | reaction energy (kcal/mol) |
|---|---|---|---|
| formic acid | C[Si](C)(C)COC(O)O | 36.2 ± 0.6 | -3.6 ± 0.6 |
| hydrogen fluoride | C.C[Si](C)(F)CO | 38.1 ± 0.5 | -36.8 ± 0.5 |
| hydrogen chloride | C.C[Si](C)(Cl)CO | 43.4 ± 0.5 | -29.0 ± 0.5 |
| isoprene | C/C=C(/C)CC(O)[Si](C)(C)C | 48.0 ± 2.1 | -24.9 ± 0.8 |
| water | C.C[Si](C)(O)CO | 49.0 ± 0.5 | -26.3 ± 0.5 |
| 1,3-butadiene | C=CC(C)OC[Si](C)(C)C | 50.4 ± 0.7 | -16.4 ± 0.7 |
| hydrogen cyanide | C[Si](C)(C)COC=N | 51.1 ± 0.6 | -15.1 ± 0.6 |
| methyl vinyl ether | COCCOC[Si](C)(C)C | 61.4 ± 0.7 | -11.8 ± 0.7 |